Calculated barriers (gas phase, no zero-point energy; machine-learned potential, ±0.6 kcal/mol)

# COC(=O)N(N)C(=O)O

| product | barrier (kcal/mol) | kind |
|---|---|---|
| CO.NN=C=O.O=C=O | 36 |  |
| C[NH2+]/N=C(\[O-])O.O=C=O | 67 | loss of carbon dioxide |
| C=O.NN([C]O)C(=O)O | 97 | loss of formaldehyde |